Easiest reactions found, calculated (gas phase, electronic energies; products apart, ions in contact; closed-shell steps only; from a machine-learned potential)

**CC(C#N)c1ccc(F)cc1**
  CC1(c2ccc(F)cc2)C=N1   barrier 77.1 ± 2.2 kcal/mol; energy change 39.6 ± 0.8 kcal/mol
  N#C[C@@H]1C[C@]12C=C[C@H](F)C=C2   barrier 92.9 ± 0.8 kcal/mol; energy change 38.8 ± 0.8 kcal/mol
  CC(C#N)=C1C=CC(F)C=C1   barrier 97.9 ± 0.8 kcal/mol; energy change 24.5 ± 0.8 kcal/mol  ([1,5] hydrogen shift)


**N#CCC(C#N)CN**
  C=N.N#CCC=C=N   barrier 56.0 ± 0.6 kcal/mol; energy change 49.1 ± 0.6 kcal/mol
  N#CC1CNC(=N)C1   barrier 65.7 ± 0.6 kcal/mol; energy change -6.3 ± 0.6 kcal/mol
  N#CCC=C=NCN   barrier 68.0 ± 0.6 kcal/mol; energy change 26.9 ± 0.6 kcal/mol  ([1,3] shift of a group)
  C=C=N.N#C/C=C/N   barrier 69.7 ± 0.6 kcal/mol; energy change 39.4 ± 0.6 kcal/mol


**C=CCC(C#N)Cc1ccc(F)cc1**
  C=CCN=C=CCc1ccc(F)cc1   barrier 54.4 ± 1.0 kcal/mol; energy change 32.8 ± 1.0 kcal/mol  ([3,3] sigmatropic shift)


**CC(C)CCC#N**
  C=C(C)C.C=C=N   barrier 73.0 ± 0.5 kcal/mol; energy change 48.6 ± 0.5 kcal/mol
  CC1(C)CC[C]N1   barrier 90.2 ± 0.5 kcal/mol; energy change 36.4 ± 0.5 kcal/mol
  CC(C)CC=C=N   barrier 93.4 ± 0.5 kcal/mol; energy change 27.2 ± 0.5 kcal/mol
  CC1CCC(=N)C1   barrier 96.3 ± 0.6 kcal/mol; energy change 2.0 ± 0.5 kcal/mol
  C#N.C=CC(C)C   barrier 101.1 ± 0.5 kcal/mol; energy change 31.5 ± 0.5 kcal/mol  (loss of hydrogen cyanide)
  CC1(C)CCC1=N   barrier 103.2 ± 0.6 kcal/mol; energy change 20.1 ± 0.5 kcal/mol
  CC(C)C1CC1=N   barrier 116.0 ± 0.5 kcal/mol; energy change 38.6 ± 0.5 kcal/mol


**Cc1ccc(CC(C#N)C(N)=O)cc1**
  Cc1ccc(CC(C#N)C(=N)O)cc1   barrier 47.7 ± 1.0 kcal/mol; energy change 12.9 ± 1.0 kcal/mol  ([1,3] hydrogen shift)
  CC1=C[C@@H]2OC(=N)[C@@H](C#N)C[C@H]2C=C1   barrier 83.0 ± 1.0 kcal/mol; energy change 42.9 ± 1.0 kcal/mol
  Cc1ccc(CCC#N)cc1.N=C=O   barrier 87.3 ± 1.0 kcal/mol; energy change 15.4 ± 1.0 kcal/mol  (loss of isocyanic acid)


**N#CCCCF**
  C=CCC#N.F   barrier 65.1 ± 0.4 kcal/mol; energy change 13.9 ± 0.4 kcal/mol  (loss of hydrogen fluoride)
  C=C=N.C=CF   barrier 77.0 ± 0.5 kcal/mol; energy change 51.3 ± 0.4 kcal/mol
  F.N#CC1CC1   barrier 88.0 ± 0.4 kcal/mol; energy change 19.0 ± 0.4 kcal/mol  (loss of hydrogen fluoride)
  FC1CC[C]N1   barrier 90.5 ± 0.5 kcal/mol; energy change 35.3 ± 0.4 kcal/mol
  FCCC1C=N1   barrier 90.9 ± 2.0 kcal/mol; energy change 45.0 ± 0.4 kcal/mol
  N=C=CCCF   barrier 93.5 ± 0.4 kcal/mol; energy change 27.6 ± 0.4 kcal/mol
  C=CC#N.CF   barrier 96.5 ± 0.4 kcal/mol; energy change 27.8 ± 0.4 kcal/mol  (loss of fluoromethane)
  C#N.C=CCF   barrier 106.0 ± 0.4 kcal/mol; energy change 32.6 ± 0.4 kcal/mol  (loss of hydrogen cyanide)
  N=C1CCC1F   barrier 106.6 ± 0.5 kcal/mol; energy change 22.7 ± 0.4 kcal/mol
  C=C.N#CCF   barrier 107.8 ± 0.4 kcal/mol; energy change 34.5 ± 0.4 kcal/mol  (loss of ethylene)
  [C-]#[N+]C(C)CF   barrier 111.9 ± 0.4 kcal/mol; energy change 22.4 ± 0.4 kcal/mol


**CC(=O)NCOS(=O)(=O)[O-]**
  C=NC(C)=O.O=S(=O)([O-])O   barrier 28.4 ± 0.7 kcal/mol; energy change 21.1 ± 0.7 kcal/mol
  C=N.CC(=O)OS(=O)(=O)[O-]   barrier 50.1 ± 0.7 kcal/mol; energy change 17.7 ± 0.7 kcal/mol
  C.O=C=NCOS(=O)(=O)[O-]   barrier 93.8 ± 0.7 kcal/mol; energy change 16.9 ± 0.7 kcal/mol  (loss of methane)


**O=S(=O)([O-])OCc1cccs1**
  O=S1(=O)OC/C(=C\C=C/[S-])O1   barrier 62.8 ± 0.8 kcal/mol; energy change 45.2 ± 0.8 kcal/mol
  C=O.O=S([O-])Oc1cccs1   barrier 108.3 ± 0.8 kcal/mol; energy change 28.2 ± 0.8 kcal/mol  (loss of formaldehyde)


**C=CCCOS(=O)(=O)[O-]**
  C=CCC=O.O=[SH](=O)[O-]   barrier 80.2 ± 0.6 kcal/mol; energy change 11.8 ± 0.6 kcal/mol
  C=C.C=COS(=O)(=O)[O-]   barrier 86.1 ± 0.6 kcal/mol; energy change 18.7 ± 0.6 kcal/mol  (loss of ethylene)


**O=S(=O)([O-])OCOc1ccccc1**
  C=O.O=S(=O)([O-])Oc1ccccc1   barrier 57.1 ± 0.9 kcal/mol; energy change 9.0 ± 0.9 kcal/mol  (loss of formaldehyde)


**O=S(=O)([O-])OCC(F)F**
  O=S1(=O)OCC(F)O1.[F-]   barrier 44.9 ± 0.6 kcal/mol; energy change 37.5 ± 0.6 kcal/mol  (loss of fluoride)
  O=S(=O)([O-])OC(F)CF   barrier 72.5 ± 0.7 kcal/mol; energy change 1.0 ± 0.6 kcal/mol
  O=CC(F)F.O=S([O-])O   barrier 73.5 ± 0.8 kcal/mol; energy change 26.1 ± 0.6 kcal/mol
  O=CC(F)F.O=[SH](=O)[O-]   barrier 77.7 ± 0.6 kcal/mol; energy change 19.9 ± 0.6 kcal/mol
  O=S1([O-])(O)OCC1(F)F   barrier 82.2 ± 0.6 kcal/mol; energy change 61.2 ± 0.6 kcal/mol


**O=S(=O)([O-])OCc1ccncc1**
  C=C1C=CN=CC1OS(=O)(=O)[O-]   barrier 53.6 ± 0.8 kcal/mol; energy change 28.8 ± 0.8 kcal/mol  ([3,3] sigmatropic shift)
  O=Cc1ccncc1.O=[SH](=O)[O-]   barrier 74.9 ± 0.8 kcal/mol; energy change 11.2 ± 0.8 kcal/mol
  O=S(=O)([O-])OC/C=C1\C=CN=C1   barrier 149.0 ± 0.8 kcal/mol; energy change 27.4 ± 0.8 kcal/mol